[1,5] hydrogen shift, calculated reaction energy (electronic energies, gas phase; closed-shell steps only; ±0.6 kcal/mol)

(reaction energy; kcal/mol)
C/C=C(\C=N)C=C=NC | C=C/C(C=N)=C\C=N\C | -7.2
FC/N=C/C=C\S | FCN/C=C\C=S | -7.5
CC/C=C/C=N/CC | C/C=N/C=C\CCC | 0.1
SCC#C/N=C/Cl | SC=C=C=NCCl | -0.3
CCC(=C=C=O)C(F)F | C/C=C(/C#CO)C(F)F | 16.2
CC(C)(C)/C=C/C=N\C(=O)O | CC(C)(C)C=C=CN=C(O)O | 26.4